Loss of ketene: 6 computed examples (gas phase, no zero-point energy; products apart; closed-shell steps only; machine-learned potential)

barrier, reaction energy in kcal/mol
- O=CCC1(O)C=CC1 → C=C=O.OC1=CCC1: 69.8 ± 0.3, 20.1 ± 0.3
- C=C(O)C(=C=C=C=O)CC=N → C=C=O.N=CCC=C=C=C=O: 63.3 ± 0.8, 19.7 ± 0.8
- CC(=O)C(C)(O)C(F)=C=NO → C/C(O)=C(F)/C=N\O.C=C=O: 66.4 ± 0.8, 3.3 ± 0.8
- C=C(O)O[C@H]1C[C@@H]1N → C=C=O.N[C@H]1C[C@@H]1O: 48.8 ± 0.6, 14.7 ± 0.6
- C=C(O)CC(=O)F → C=C=O.CC(=O)F: 92.0 ± 0.5, 13.9 ± 0.5
- C=C(O)COCO → C=C=O.COCO: 96.5 ± 0.3, 18.3 ± 0.3